Isomers, calculated energies in kcal/mol (electronic energies, gas phase; best shapes found; ±0.7 kcal/mol)

CC(O)=C=C=NC#CNS  0.0
CC(O)=C=C=NC=C=[NH+][S-]  2.5
CC(O)=C=C=N[C]/C=N\S  6.1